Calculated reactions, lowest barriers found (gas phase, no zero-point energy; reactants and products apart; closed-shell steps only)

{"reactant": "CNS[SiH2]O.NCC(=S)Cl", "reactions_kcal_mol": [{"product": "CNS[Si@H](O)S[C@@H](Cl)CN", "barrier": 20, "reaction_energy": -49, "error": 1, "type": "addition"}, {"product": "CNS[SiH2]OC(=S)CN.Cl", "barrier": 28, "reaction_energy": -6, "error": 1}]}


{"reactant": "C=C1CCNC(C)=C1Br", "reactions_kcal_mol": [{"product": "CC1=NCCC(C)=C1Br", "barrier": 71, "reaction_energy": -3, "error": 1, "type": "[1,5] hydrogen shift"}, {"product": "C=C1NCCC(C)=C1Br", "barrier": 81, "reaction_energy": 2, "error": 1, "type": "[1,5] hydrogen shift"}, {"product": "CC12CC(=C1Br)CCN2", "barrier": 83, "reaction_energy": 54, "error": 1, "type": "ring closure (ring of 4)"}, {"product": "CC1=C(Br)C2(C)CCN12", "barrier": 99, "reaction_energy": 36, "error": 1}]}


{"reactant": "CNN(C)C(=O)C=S", "reactions_kcal_mol": [{"product": "CN1C(=O)C(S)N1C", "barrier": 29, "reaction_energy": 0, "error": 1}, {"product": "C/N=C(/O)C=S.C=N", "barrier": 55, "reaction_energy": 10, "error": 1}, {"product": "CNN(C)C(O)=C=S", "barrier": 57, "reaction_energy": 32, "error": 2, "type": "[1,3] hydrogen shift"}, {"product": "C/N=C(\\O)C=S.C=N", "barrier": 58, "reaction_energy": 2, "error": 1}]}


{"reactant": "COS(=O)(=O)OCCC(C)=O.F", "reactions_kcal_mol": [{"product": "COS(=O)(=O)OCCC(C)(O)F", "barrier": 34, "reaction_energy": -9, "error": 1, "type": "addition"}, {"product": "COS(=O)(O)(F)OCCC(C)=O", "barrier": 43, "reaction_energy": 38, "error": 1, "type": "addition"}, {"product": "CC(=O)CCOS(=O)(=O)F.CO", "barrier": 60, "reaction_energy": 7, "error": 1}, {"product": "CF.COS(=O)(=O)OCC[C]O", "barrier": 115, "reaction_energy": 77, "error": 1}]}